Calculated reaction energies (electronic energies, gas phase; reactants and products apart; from a machine-learned potential, ±0.6 kcal/mol)

{"reactant": "BOC(F)(F)N/C=N/O", "reactions_kcal_mol": [{"product": "BF.O=C(F)N/C=N/O", "reaction_energy": -5.2}, {"product": "BOC(F)(F)[NH2+]/[C-]=N/O", "reaction_energy": 56.3, "type": "[1,2] hydrogen shift"}]}


{"reactant": "C=CCC(N)P.Cc1ncoc1Cl", "reactions_kcal_mol": [{"product": "CC1=N[C@H]2O[C@]1(Cl)C[C@H]2C[C@@H](N)P", "reaction_energy": -21.6, "type": "[4+2] cycloaddition"}, {"product": "CC1=N[C@H]2C[C@H](C[C@@H](N)P)[C@]1(Cl)O2", "reaction_energy": -21.4, "type": "[4+2] cycloaddition"}, {"product": "C=CC[C@H](N)P[C@@H]1N=C(C)[C@@H](Cl)O1", "reaction_energy": -13.7, "type": "addition"}, {"product": "C[C@]1(C/C=C/[C@@H](N)P)N=CO[C@@H]1Cl", "reaction_energy": -15.7, "type": "addition"}]}


{"reactant": "C=NC1=C(CN)N1", "reactions_kcal_mol": [{"product": "C/N=C1N=C\\1CN", "reaction_energy": -28.0, "type": "[1,5] hydrogen shift"}, {"product": "C/N=C1/N/C1=C\\N", "reaction_energy": -24.2, "type": "[1,5] hydrogen shift"}, {"product": "C=N[C]C1(N)CN1", "reaction_energy": -10.8}, {"product": "C/N=C1\\N\\C1=C/N", "reaction_energy": -24.4, "type": "[1,5] hydrogen shift"}]}